Computed reactions and their energies (gas phase, electronic energies; products apart; machine-learned potential, ±0.8 kcal/mol)

OCC(Cl)Oc1ccccc1
1. Cl.O/C=C/Oc1ccccc1; reaction energy 22.1 kcal/mol  (loss of hydrogen chloride)
2. Cl[C@H]1CO[C@@]2(C=CC=CC2)O1; reaction energy 20.4 kcal/mol
3. C=O.ClCOc1ccccc1; reaction energy 23.5 kcal/mol  (loss of formaldehyde)


NC1(C2(OF)N=N2)CC1
1. N#N.NC1(C(=O)F)CC1; reaction energy -157.6 kcal/mol  (loss of nitrogen)